Computed reactant, transition state and product (electronic energies, gas phase; ±0.5 kcal/mol)

F[C@@]12OC[C@@H]1[C@@H]2Cl → FC1(Cl)C=CCO1

11
reactant, positions in Å
F -2.258 0.010 -0.382
C -0.938 0.109 -0.274
O -0.454 1.366 0.064
C 0.595 0.741 0.869
C 0.126 -0.650 0.495
C 0.011 -0.732 -1.020
Cl 1.230 -0.092 -2.102
H 1.582 1.039 0.522
H 0.443 0.981 1.917
H 0.120 -1.524 1.123
H -0.399 -1.670 -1.363

11
transition state, 12.3 kcal/mol above the reactant
F -2.237 0.380 -0.894
C -1.024 0.249 -0.439
O -0.561 1.309 0.205
C 0.520 0.687 0.951
C 0.357 -0.737 0.540
C -0.096 -0.770 -0.830
Cl 1.136 -0.296 -2.233
H 1.458 1.147 0.640
H 0.323 0.875 2.002
H 0.736 -1.581 1.092
H -0.551 -1.683 -1.184

11
product, -40.6 kcal/mol relative to the reactant
F -1.929 0.544 -1.138
C -0.596 0.351 -0.962
O -0.123 1.248 -0.047
C 0.556 0.562 1.011
C 0.384 -0.886 0.695
C -0.279 -1.013 -0.449
Cl 0.143 0.640 -2.574
H 1.603 0.870 1.013
H 0.101 0.849 1.959
H 0.763 -1.681 1.316
H -0.563 -1.906 -0.977

Changing bonds at start, saddle and product (Å; atoms numbered as listed): C2–C5 1.52, 1.96, 2.29; C6–Cl7 1.75, 1.93, 2.72; C2–Cl7 2.84, 2.86, 1.80